Loss of ammonia, calculated barrier and reaction energy (electronic energies, gas phase; products apart; closed-shell steps only; ±0.03 eV)

(barrier, reaction energy; eV)
C=CC(=C=O)C(N)(N)O | C=CC(=C=O)C(N)=O.N | 1.71 | -0.22
C=CS[C@@H](C)[C@H](N)O | C=CSC(C)C=O.N | 1.75 | 0.41
CNC(N)(CO)CSC | C/N=C(\CO)CSC.N | 2.56 | 0.63
COC(C)(C)OC(C)NCN | C=NC(C)OC(C)(C)OC.N | 2.72 | 0.55
NCC(N)CCl | C=C(N)CCl.N | 3.03 | 0.42
CCC(CC)OC(C)N | C=COC(CC)CC.N | 3.28 | 0.85